Calculated reaction energies (gas phase, electronic energies; reactants and products apart; from a machine-learned potential, ±0.7 kcal/mol)

Reactions of Cl/N=C/C1OO1.NSC1C=N1

| product | reaction energy (kcal/mol) |
|---|---|
| NS(=O)C1C=N1.O=C/C=N/Cl | -61.5 |

---

Reactions of CNCN=O.O=C1CN1[SiH3]

| product | reaction energy (kcal/mol) |
|---|---|
| CN/C=N/OC1(O)CN1[SiH3] | -33.8 |

---

Reactions of C[C@](NS)(OCN)[C@H]1CS1

| product | reaction energy (kcal/mol) |
|---|---|
| C=N.C[C@@](O)(NS)[C@H]1CS1 | 11.9 |
| C[C@]1(NS)OCN[C@@H]1CS | -11.5 |
| C=C(S)C(C)(NS)OCN | 2.4 |

---

Reactions of C/C=C(/C(C)C)C(N)F

| product | reaction energy (kcal/mol) |
|---|---|
| C/C=C(\C=N)C(C)C.F | 11.2 |
| C=C/C(=C/N)C(C)C.F | 14.4 |
| C=C/C(=C/F)C(C)C.N | 21.6 |
| CC[C@]1(C(C)C)N[C@@H]1F | 14.4 |

---

Reactions of CC1COC/C(=C(/Cl)CF)O1

| product | reaction energy (kcal/mol) |
|---|---|
| C=C(Cl)C1=COCC(C)O1.F | 1.9 |
| C=CCOCC(=O)C(Cl)CF | 6.6 |
| C/C=C/OCC(=O)C(Cl)CF | -0.2 |
| C/C=C\OCC(=O)C(Cl)CF | 2.4 |
| C=CCOC/C(O)=C(/Cl)CF | 11.0 |
| C=C(O[C@H](C)C=O)[C@@H](Cl)CF | -1.2 |
| C=C(O[C@H](C)C=O)[C@H](Cl)CF | -2.5 |
| C/C=C/OC/C(O)=C(/Cl)CF | 6.3 |
| CC1COCC(=C=CF)O1.Cl | 32.7 |

---

Reactions of O=C(C(=S)Br)N1COC1

| product | reaction energy (kcal/mol) |
|---|---|
| C=NC(=O)C(=S)Br.C=O | 13.0 |
| O=C(C=S)N1COC1Br | -3.0 |

---

Reactions of CC(=S)C(N)(N)N

| product | reaction energy (kcal/mol) |
|---|---|
| CC(N)([S-])C(N)=[NH2+] | -0.9 |
| CC1(S)NC1(N)N | 14.8 |
| C=C(S)C(N)(N)N | 3.7 |

---

Reactions of N[C@H]1N=C=C2C[SiH2]C[C@H]2S1

| product | reaction energy (kcal/mol) |
|---|---|
| N#CC1=CC[SiH2]C1.NC=S | -31.6 |
| N/C=N/C#CC[SiH2]CC=S | 0.8 |
| N/C=N\C#CC[SiH2]CC=S | -3.4 |
| N/C=N\C1=C2C[SiH2]CC2S1 | -27.4 |